Lowest calculated barriers found (gas phase, electronic energies; reactants and products apart; from a machine-learned potential, ±0.7 kcal/mol)

Reactions of CB(C)N.NN1CC1(O)O
  C.CB(N)OC1(O)CN1N   ΔE -26.1 kcal/mol; barrier 39.6 kcal/mol
  CB(C)NCC(O)(O)NN   ΔE -33.2 kcal/mol; barrier 57.6 kcal/mol